Loss of water, calculated (gas phase, electronic energies; products apart; closed-shell steps only; machine-learned potential, ±3 kJ/mol)

barrier, reaction energy in kJ/mol
N/C=C/C=C/CCO | C=C/C=C/C=C/N.O | 308 | 34
O=C(O)/C(=C\B(O)O)C1CC1 | O.O=C1OB(O)C=C1C1CC1 | 224 | 50
CC(O)/N=C/C#CCN | C=C/N=C/C#CCN.O | 307 | 62
N/C=C1\ON(O)\C1=C/N | N=CC1=NO/C1=C\N.O | 97 | -108
CNC/C(Cl)=C(/C)CO | C=C(C)/C(Cl)=C/NC.O | 295 | 14
COC(F)(CO)OCCO | C=COC(F)(CO)OC.O | 293 | 48